Calculated start, saddle point and product (gas phase, electronic energies; ±1.5 kJ/mol)

C=C/C(C)=[O+]\COC → CC1=CC[O+](C)CO1 (ring closure (ring of 6))

Reactant (Å):
C -1.39 0.10 -1.70
C -1.79 0.20 -0.42
C -0.93 0.29 0.74
O 0.20 -0.26 0.89
C -1.41 1.07 1.90
H -0.35 0.03 -1.99
H -2.13 0.15 -2.49
H -2.83 0.38 -0.20
H -0.64 1.15 2.66
H -2.28 0.56 2.31
H -1.74 2.05 1.58
C 0.83 -1.22 -0.11
O 1.49 -0.55 -1.06
C 2.81 -0.10 -0.68
H 1.45 -1.82 0.55
H -0.00 -1.78 -0.54
H 3.24 0.34 -1.57
H 2.74 0.64 0.11
H 3.41 -0.95 -0.36

Transition state (Å), 80 kJ/mol above it:
C 0.10 0.98 -1.39
C -1.05 0.77 -0.63
C -0.90 0.81 0.74
O 0.32 0.58 1.23
C -1.96 1.04 1.75
H 0.87 1.64 -1.03
H 0.10 0.78 -2.45
H -2.01 0.60 -1.09
H -1.68 1.92 2.33
H -2.00 0.20 2.45
H -2.92 1.20 1.28
C 0.98 -0.58 0.70
O 1.47 -0.35 -0.60
C 1.76 -1.58 -1.29
H 1.81 -0.76 1.38
H 0.27 -1.40 0.69
H 2.16 -1.29 -2.26
H 2.51 -2.13 -0.74
H 0.85 -2.17 -1.41

Product (Å), at 29 kJ/mol:
C 0.36 0.73 -1.29
C -0.93 0.75 -0.55
C -0.90 0.75 0.78
O 0.36 0.56 1.35
C -1.99 0.94 1.76
H 0.89 1.68 -1.24
H 0.28 0.40 -2.32
H -1.85 0.85 -1.10
H -1.77 1.82 2.37
H -2.06 0.09 2.43
H -2.94 1.09 1.25
C 1.00 -0.51 0.82
O 1.34 -0.22 -0.64
C 1.58 -1.45 -1.39
H 1.97 -0.64 1.29
H 0.39 -1.41 0.78
H 1.99 -1.15 -2.35
H 2.31 -2.02 -0.83
H 0.65 -1.99 -1.50

Changing bonds at start, saddle and product (Å; atoms numbered as listed): C1-O13 3.02, 2.06, 1.51


C=[O+]C.OCC(F)(F)F → C[OH+]COCC(F)(F)F (addition)

Reactant (Å):
C 0.33 -0.85 -1.59
O 0.10 -0.92 -0.18
C 1.58 -0.06 -1.87
F 1.46 1.19 -1.38
F 2.63 -0.61 -1.26
F 1.82 0.02 -3.16
H -0.52 -0.35 -2.04
H 0.43 -1.85 -2.01
H 0.72 -1.56 0.20
C -0.03 0.86 1.06
O -0.57 0.44 2.10
C -2.03 0.33 2.18
H -0.62 1.30 0.26
H 1.05 0.95 1.08
H -2.30 0.72 3.15
H -2.26 -0.72 2.09
H -2.47 0.92 1.37

Transition state (Å), 95 kJ/mol above it:
C 0.39 -0.17 -1.83
O -0.44 -0.33 -0.65
C 1.81 0.27 -1.47
F 1.84 1.56 -1.14
F 2.26 -0.43 -0.43
F 2.60 0.08 -2.51
H -0.08 0.56 -2.48
H 0.42 -1.15 -2.29
H -0.22 -0.98 0.36
C -0.59 0.67 0.39
O -0.40 -0.30 1.42
C -1.54 -0.57 2.30
H -1.59 1.09 0.38
H 0.21 1.40 0.39
H -1.63 0.26 2.99
H -1.28 -1.48 2.83
H -2.44 -0.70 1.70

Product (Å), at -28 kJ/mol:
C 0.02 -0.15 -1.78
O -0.99 0.08 -0.80
C 1.22 -0.85 -1.20
F 1.85 -0.03 -0.30
F 0.88 -1.94 -0.52
F 2.09 -1.16 -2.12
H 0.34 0.79 -2.24
H -0.43 -0.79 -2.53
H 0.80 0.45 1.06
C -0.83 1.13 0.03
O -0.11 0.73 1.30
C -0.78 -0.31 2.11
H -1.80 1.45 0.41
H -0.22 1.94 -0.35
H -1.69 0.15 2.47
H -0.10 -0.52 2.93
H -0.96 -1.17 1.49

Bond lengths, start to saddle to product (Å; atoms in order): O2-H9 0.96, 1.22, 2.60; O2-C10 2.17, 1.46, 1.35; H9-O11 3.04, 1.27, 0.98


FCC1C[OH+]1 → OCC[CH+]F

Reactant (Å):
C -0.14 1.19 0.49
O -0.15 -0.07 1.33
C -0.43 -0.06 -0.19
C 0.61 -0.83 -0.94
F 0.26 -2.15 -0.91
H 0.87 1.59 0.48
H -0.94 1.87 0.74
H -0.97 -0.16 1.84
H -1.46 -0.32 -0.38
H 1.60 -0.70 -0.49
H 0.62 -0.47 -1.97

Transition state (Å), 77 kJ/mol above it:
C -0.17 0.95 0.50
O 0.09 0.38 1.77
C -0.48 -0.27 -0.28
C 0.44 -0.84 -1.18
F 0.06 -1.94 -1.82
H 0.72 1.47 0.13
H -1.02 1.63 0.47
H -0.56 0.67 2.42
H -1.34 -0.86 0.03
H 1.08 -1.11 -0.26
H 1.08 -0.18 -1.77

Product (Å), at 23 kJ/mol:
C -0.15 0.78 0.53
O -0.02 0.51 1.89
C -0.18 -0.62 -0.12
C 0.28 -0.70 -1.45
F -0.16 -1.57 -2.25
H 0.69 1.36 0.14
H -1.08 1.30 0.28
H -0.20 1.31 2.40
H -1.08 -1.21 0.07
H 0.68 -1.16 0.37
H 1.09 -0.10 -1.86

Changing bonds at start, saddle and product (Å; atoms numbered as listed): O2-C3 1.54, 2.22, 2.31; C4-H10 1.09, 1.16, 1.92; C3-H10 2.14, 1.78, 1.12